Calculated reactions and barriers (gas phase, no zero-point energy; products apart)

reactant: CC(C=C=O)=[C:1]=C[OH:2]
product: C/C(C=C=O)=[CH:1]/C=[O:2]
bonds: broken O2–H3; formed C1–H3
barrier: 46.2 ± 0.3 kcal/mol
reaction energy: -27.8 ± 0.3 kcal/mol

reactant: O=[C:3]=CC([CH3:1])=[C:2]=CO
product: O=[CH:3]/C=C1\[CH2:1]\[C:2]1=C\O
bonds: broken C1–H4; formed C1–C2, C3–H4
barrier: 65.0 ± 2.0 kcal/mol
reaction energy: 10.4 ± 0.3 kcal/mol

reactant: CC(=[C:1]=C[OH:2])[CH:3]=[C:4]=O
product: CC1=[C:1](C=[O:2])[CH:3]1[CH:4]=O
bonds: broken O2–H5; formed C1–C3, C4–H5
barrier: 66.4 ± 0.3 kcal/mol
reaction energy: 6.8 ± 0.3 kcal/mol

reactant: CC(=C=C[OH:1])[CH:2]=[C:3]=O
product: CC1=C=C[O:1][C:3](=O)[CH2:2]1
bonds: broken O1–H4; formed O1–C3, C2–H4
barrier: 74.8 ± 0.3 kcal/mol
reaction energy: 1.0 ± 0.3 kcal/mol


reactant: CCC(F)(F)C1=C[CH2:1]O[CH:2]1[Br:3]
product: CCC(F)(F)c1c[cH:1]o[cH:2]1.[BrH:3]
bonds: broken C1–H4, C2–Br3; formed Br3–H4
barrier: 24.9 ± 0.8 kcal/mol
reaction energy: 2.4 ± 0.8 kcal/mol

reactant: CCC(F)(F)[C:1]1=C[CH2:2][O:3][CH:4]1[Br:5]
product: CCC(F)(F)[C:1](C=[CH2:2])([CH:4]=[O:3])[Br:5]
bonds: broken C2–O3, C4–Br5; formed C1–Br5
barrier: 47.6 ± 0.8 kcal/mol
reaction energy: 7.5 ± 0.8 kcal/mol

reactant: CC[C:1](F)(C1=C[CH2:3]OC1Br)[F:2]
product: CC/[C:1](F)=C1\C=[CH:3]OC1Br.[FH:2]
bonds: broken C1–F2, C3–H4; formed F2–H4
barrier: 82.3 ± 0.8 kcal/mol
reaction energy: 16.1 ± 0.8 kcal/mol


reactant: C[C:1](OCN)([NH2:2])[O:3]C=[O:4]
product: C(=[O:3])[OH:4].C[C:1](OCN)=[NH:2]
bonds: broken C1–O3, N2–H5; formed O4–H5
barrier: 9.8 ± 0.6 kcal/mol
reaction energy: 2.7 ± 0.6 kcal/mol

reactant: C[C:1](N)([O:2][CH:3]=O)[O:4]CN
product: C[C:1](N)=[O:2].NC[O:4][CH:3]=O
bonds: broken C1–O4, O2–C3; formed C3–O4
barrier: 36.5 ± 0.7 kcal/mol
reaction energy: -8.2 ± 0.6 kcal/mol

reactant: C[C:1](OC=O)([NH2:2])[O:3]CN
product: C[C:1](OC=O)=[NH:2].NC[OH:3]
bonds: broken C1–O3, N2–H4; formed O3–H4
barrier: 61.9 ± 0.7 kcal/mol
reaction energy: 15.5 ± 0.6 kcal/mol